Calculated reaction path (electronic energies, gas phase; machine-learned potential, ±3 kJ/mol)

C=C(C(=O)Br)N(C)NC → C/N=C(/C)C(=O)Br.C=N

Reactant (Å):
C -0.055 -1.889 0.222
C 0.621 -0.735 0.377
C 2.091 -0.797 0.645
O 2.706 -0.062 1.342
Br 3.045 -2.246 -0.270
N 0.052 0.523 0.563
C 0.716 1.716 0.061
N -1.348 0.627 0.419
C -1.835 0.455 -0.950
H 0.480 -2.823 0.203
H -1.130 -1.915 0.151
H 0.691 1.777 -1.031
H 0.189 2.570 0.474
H 1.745 1.738 0.395
H -1.765 -0.047 1.048
H -1.446 -0.427 -1.462
H -2.921 0.391 -0.907
H -1.577 1.337 -1.532

Transition state (Å), 155 kJ/mol above it:
C -0.183 -1.738 0.222
C 0.539 -0.587 0.541
C 1.985 -0.458 0.177
O 2.795 0.217 0.714
Br 2.532 -1.534 -1.398
N -0.174 0.469 0.909
C 0.463 1.744 1.205
N -1.214 0.983 -0.654
C -1.400 -0.090 -1.480
H 0.309 -2.600 -0.202
H -1.093 -1.903 0.781
H 1.155 2.077 0.434
H -0.323 2.485 1.315
H 0.999 1.649 2.147
H -2.027 1.085 -0.053
H -0.895 -1.095 -0.901
H -2.421 -0.435 -1.632
H -0.787 -0.075 -2.378

Product (Å), at -52 kJ/mol:
C -0.174 -2.028 0.735
C 0.406 -0.651 0.834
C 1.739 -0.414 0.154
O 2.661 0.180 0.593
Br 1.871 -1.241 -1.633
N -0.194 0.260 1.480
C 0.314 1.616 1.576
N -0.994 1.120 -1.422
C -1.229 0.621 -2.566
H 0.582 -2.789 0.926
H -0.974 -2.113 1.463
H 1.051 1.884 0.822
H -0.534 2.292 1.505
H 0.756 1.739 2.565
H -1.840 1.125 -0.852
H -0.568 -2.204 -0.265
H -2.204 0.255 -2.888
H -0.411 0.543 -3.276

Bond lengths, start to saddle to product (Å; atoms in order): N6–N8 1.41, 1.95, 3.13; C9–H16 1.09, 1.27, 3.70; C1–H16 2.63, 1.48, 1.09


CC#[O+].Nc1ccc(CC(=O)Cl)cc1 → CC(=O)Cl.Nc1ccc(CC#[O+])cc1 (halogen transfer)

Reactant (Å):
C 1.114 -0.658 2.354
C -0.081 -1.501 2.708
O -0.163 -2.658 2.874
Cl -1.615 -0.474 2.809
C 1.002 -0.190 0.925
C 1.160 -1.096 -0.129
C 1.039 -0.690 -1.450
C 0.755 0.647 -1.764
N 0.561 1.040 -3.073
C 0.602 1.558 -0.710
C 0.732 1.139 0.612
H 1.157 0.188 3.036
H 1.992 -1.285 2.499
H 1.388 -2.134 0.085
H 1.179 -1.409 -2.248
H 0.969 0.445 -3.775
H 0.706 2.016 -3.267
H 0.424 2.603 -0.929
H 0.638 1.867 1.408
C -2.224 -0.274 -0.450
C -2.278 0.969 0.258
O -2.434 1.962 0.746
H -2.526 -0.070 -1.479
H -1.192 -0.640 -0.412
H -2.906 -0.962 0.051

Transition state (Å), 22 kJ/mol above it:
C 1.168 -0.624 2.299
C 0.046 -1.540 2.632
O -0.252 -2.615 2.865
Cl -1.730 -0.232 2.550
C 1.059 -0.184 0.864
C 1.237 -1.102 -0.174
C 1.117 -0.707 -1.495
C 0.824 0.627 -1.817
N 0.649 1.010 -3.122
C 0.658 1.548 -0.771
C 0.774 1.143 0.548
H 1.120 0.215 2.989
H 2.067 -1.213 2.495
H 1.478 -2.135 0.046
H 1.263 -1.429 -2.288
H 1.029 0.414 -3.835
H 0.717 1.991 -3.330
H 0.450 2.585 -0.999
H 0.651 1.872 1.340
C -2.364 -0.285 -0.275
C -2.325 0.766 0.750
O -2.529 1.874 0.935
H -2.723 0.168 -1.196
H -1.356 -0.678 -0.399
H -3.026 -1.078 0.068

Product (Å), at 8 kJ/mol:
C 1.326 -0.682 2.284
C 0.375 -1.747 2.534
O -0.281 -2.646 2.646
Cl -1.966 0.101 2.517
C 1.179 -0.274 0.833
C 1.449 -1.180 -0.193
C 1.311 -0.797 -1.514
C 0.906 0.509 -1.839
N 0.728 0.879 -3.138
C 0.642 1.413 -0.796
C 0.769 1.022 0.523
H 1.082 0.126 2.976
H 2.304 -1.100 2.546
H 1.785 -2.187 0.028
H 1.526 -1.503 -2.303
H 1.123 0.307 -3.862
H 0.662 1.857 -3.354
H 0.329 2.422 -1.025
H 0.551 1.730 1.310
C -2.713 -0.048 -0.139
C -2.387 0.947 0.918
O -2.352 2.119 0.884
H -3.028 0.480 -1.034
H -1.821 -0.639 -0.343
H -3.495 -0.714 0.216

Bond lengths, start to saddle to product (Å; atoms in order): C2–Cl4 1.85, 2.21, 2.98; Cl4–C21 3.01, 2.14, 1.86


FCC1CC=NN1 → FCC1C=C[N-][NH2+]1 (hydrogen shift)

Reactant (Å):
F -1.629 -0.648 1.684
C -1.128 -0.860 0.407
C 0.357 -0.551 0.376
C 0.635 0.926 0.661
C 0.622 1.461 -0.746
N 0.728 0.554 -1.642
N 0.874 -0.682 -0.996
H -1.668 -0.210 -0.282
H -1.312 -1.903 0.149
H 0.890 -1.217 1.051
H 1.618 1.069 1.113
H -0.110 1.375 1.313
H 0.575 2.500 -1.034
H 0.441 -1.403 -1.555

Transition state (Å), 257 kJ/mol above it:
F -1.904 -0.607 1.508
C -1.264 -0.789 0.292
C 0.205 -0.483 0.507
C 0.608 0.967 0.722
C 0.460 1.512 -0.584
N 0.637 0.610 -1.530
N 1.014 -0.512 -0.732
H -1.708 -0.117 -0.439
H -1.422 -1.825 -0.011
H 0.644 -1.170 1.227
H 1.811 0.127 0.056
H 0.409 1.513 1.630
H 0.304 2.542 -0.863
H 1.101 -1.357 -1.284

Product (Å), at 169 kJ/mol:
F -1.815 -0.769 1.584
C -1.162 -0.876 0.372
C 0.258 -0.359 0.567
C 0.335 1.128 0.743
C 0.497 1.634 -0.516
N 0.768 0.771 -1.523
N 0.984 -0.472 -0.740
H -1.686 -0.271 -0.366
H -1.179 -1.931 0.084
H 0.769 -0.967 1.312
H 1.986 -0.541 -0.548
H 0.019 1.651 1.626
H 0.415 2.676 -0.793
H 0.700 -1.265 -1.306

Bond lengths, start to saddle to product (Å; atoms in order): C4–H11 1.09, 1.61, 2.68; N7–H11 2.84, 1.29, 1.02